Loss of ammonia, calculated barrier and reaction energy (gas phase, electronic energies; products apart; closed-shell steps only; ±0.6 kcal/mol)

barrier, reaction energy in kcal/mol
- CCC(C)(N)C(O)(O)SC → C=C(CC)C(O)(O)SC.N: 71.8, 18.8
- C[C@@]1(N=O)CC=C[C@]1(N)F → CC1(N=O)C=CC=C1F.N: 60.5, 24.0
- CC(P)CCN → C=CC(C)P.N: 70.5, 13.7
- CC(C)=C(CN)C(O)Cl → C=C(C)C(=C)C(O)Cl.N: 75.9, 16.8
- C=C(CC(=N)N)[SiH2]C → C=C(CC#N)[SiH2]C.N: 66.6, 10.0
- C[C@@H](CC#N)C[C@H](C)N → C=CCC(C)CC#N.N: 73.1, 16.6